Calculated reactions (gas phase, electronic energies; relative to separate molecules; machine-learned potential)

product, barrier (kJ/mol)

Start: C#CC1=CCC1.S
C=C=C1CCC1S	167 ± 2
C#CC1(S)CCC1	182 ± 9
SC=C=C1CCC1	184 ± 2
C=C(S)C1=CCC1	211 ± 2
C#C[C@@H]1CC[C@H]1S	211 ± 2


Start: Fc1ccc(C2=CCC2)cc1.S
Fc1ccc(C2(S)CCC2)cc1	166 ± 9
Fc1ccc([C@@H]2CC[C@H]2S)cc1	205 ± 4
FC1=CC=C(C2=CCC2)C(S)C1	238 ± 4
FC1=CCC(S)(C2=CCC2)C=C1	241 ± 4
F[C@@H]1C=CC(C2=CCC2)=C[C@H]1S	258 ± 9